Calculated start, saddle point and product (electronic energies, gas phase; ±0.7 kcal/mol)

CCC(C)(N)C(=O)C(=O)C#N → CCC1(C)NC(=N)C(=O)C1=O

Start (Å)
C 0.791 -0.654 -2.317
C 0.493 0.507 -1.379
C 0.032 0.079 0.019
C 1.073 -0.788 0.730
N -1.256 -0.612 0.045
C -0.162 1.326 0.871
O 0.545 2.299 0.863
C -1.393 1.305 1.798
O -2.311 2.068 1.654
C -1.333 0.365 2.930
N -1.216 -0.372 3.816
H 1.000 -0.282 -3.318
H 1.659 -1.225 -1.992
H -0.056 -1.337 -2.390
H -0.291 1.134 -1.810
H 1.370 1.144 -1.269
H 0.751 -1.033 1.741
H 1.211 -1.720 0.183
H 2.026 -0.267 0.778
H -1.148 -1.612 -0.046
H -1.866 -0.293 -0.697

Saddle point (Å), 59.9 kcal/mol above the start
C 0.550 -0.928 -2.206
C 0.347 0.386 -1.463
C 0.157 0.224 0.037
C 1.329 -0.456 0.737
N -1.103 -0.503 0.381
C -0.082 1.582 0.723
O 0.474 2.609 0.455
C -1.156 1.418 1.842
O -1.490 2.287 2.599
C -1.568 -0.015 1.770
N -1.775 -1.006 2.497
H 0.590 -0.750 -3.278
H 1.481 -1.411 -1.918
H -0.262 -1.628 -2.015
H -0.524 0.911 -1.865
H 1.198 1.051 -1.615
H 1.164 -0.513 1.814
H 1.453 -1.470 0.362
H 2.239 0.111 0.554
H -1.292 -1.484 1.145
H -1.811 -0.379 -0.340

Product (Å), -9.2 kcal/mol from the start
C 0.317 -0.638 -2.330
C 0.208 0.565 -1.405
C 0.331 0.213 0.080
C 1.681 -0.408 0.425
N -0.782 -0.624 0.534
C 0.132 1.473 0.912
O 0.792 2.473 0.847
C -1.054 1.237 1.864
O -1.477 2.021 2.665
C -1.542 -0.161 1.582
N -2.485 -0.705 2.243
H 0.153 -0.338 -3.363
H 1.301 -1.103 -2.275
H -0.432 -1.393 -2.089
H -0.755 1.057 -1.558
H 0.983 1.297 -1.635
H 1.777 -0.541 1.502
H 1.782 -1.383 -0.047
H 2.489 0.236 0.079
H -2.673 -1.651 1.916
H -0.829 -1.592 0.264

Changing bonds at start, saddle and product (Å; atoms numbered as listed): N5–H20 1.01, 1.26, 2.56; N5–C10 3.05, 1.54, 1.38; N11–H20 4.06, 1.51, 1.02


C[C@H]1C[C@H]2O[C@@H](C1)C2(C)C → CC(C)=CCC(C)CC=O

Start (Å)
C -0.808 -2.741 -0.966
C -0.655 -1.232 -0.817
C -1.257 -0.753 0.531
C -0.297 0.124 1.305
O 0.978 -0.575 1.366
C 1.319 0.077 0.110
C 0.828 -0.816 -1.007
C 0.361 1.233 0.461
C 1.053 2.248 1.357
C -0.423 1.934 -0.628
H -1.854 -3.040 -0.889
H -0.249 -3.251 -0.181
H -0.428 -3.080 -1.931
H -1.233 -0.771 -1.619
H -1.485 -1.618 1.158
H -2.197 -0.222 0.365
H -0.667 0.393 2.296
H 2.383 0.306 0.041
H 0.967 -0.319 -1.971
H 1.460 -1.706 -1.014
H 0.320 2.895 1.842
H 1.637 1.749 2.129
H 1.722 2.881 0.772
H -1.177 2.588 -0.184
H 0.242 2.563 -1.222
H -0.930 1.250 -1.302

Saddle point (Å), 57.9 kcal/mol above the start
C 0.185 2.827 0.576
C 0.572 1.409 0.981
C -0.639 0.534 1.273
C -1.263 -0.056 0.006
O -1.459 0.798 -0.989
C 0.592 -0.026 -1.057
C 1.448 0.744 -0.139
C -0.076 -1.210 -0.631
C -0.794 -1.988 -1.712
C 0.492 -2.091 0.460
H -0.440 2.804 -0.314
H -0.380 3.304 1.377
H 1.074 3.431 0.388
H 1.199 1.462 1.872
H -0.414 -0.249 1.999
H -1.432 1.150 1.705
H -2.126 -0.699 0.291
H 0.480 0.311 -2.076
H 1.998 1.515 -0.673
H 2.161 0.068 0.334
H -1.310 -1.304 -2.383
H -0.096 -2.600 -2.285
H -1.532 -2.655 -1.266
H 1.049 -2.920 0.018
H -0.324 -2.522 1.044
H 1.151 -1.568 1.148

Product (Å), -1.4 kcal/mol from the start
C 0.004 2.727 0.063
C 0.424 1.608 1.008
C -0.785 0.947 1.699
C -1.803 0.342 0.764
O -2.611 1.000 0.150
C 0.705 -0.123 -0.837
C 1.337 0.578 0.325
C 0.381 -1.419 -0.934
C -0.279 -1.952 -2.171
C 0.604 -2.444 0.138
H -0.623 2.359 -0.747
H -0.566 3.488 0.594
H 0.886 3.201 -0.370
H 1.012 2.057 1.813
H -0.430 0.176 2.386
H -1.308 1.711 2.279
H -1.806 -0.758 0.675
H 0.476 0.503 -1.694
H 2.227 1.108 -0.027
H 1.677 -0.139 1.073
H -0.431 -1.170 -2.911
H 0.320 -2.746 -2.620
H -1.252 -2.388 -1.930
H 1.185 -3.279 -0.257
H -0.352 -2.858 0.469
H 1.123 -2.053 1.009

Bond lengths, start to saddle to product (Å; atoms in order): C4–C8 1.54, 1.77, 3.28; O5–C6 1.46, 2.21, 3.64


CC(=O)[SiH](C=N)C(C)(C)C → C[SiH](C=N)C(C)(C)C.[C-]#[O+] (loss of carbon monoxide)

Start (Å)
C -2.504 1.491 1.349
C -1.900 0.235 0.779
O -2.582 -0.579 0.174
Si -0.029 -0.168 0.918
C 0.067 -1.985 1.394
N 1.119 -2.406 1.994
C 0.761 0.129 -0.767
C 2.277 -0.046 -0.632
C 0.452 1.556 -1.232
C 0.218 -0.871 -1.792
H -3.557 1.561 1.084
H -1.962 2.363 0.981
H -2.390 1.485 2.434
H 0.630 0.662 1.949
H -0.759 -2.655 1.135
H 1.059 -3.408 2.179
H 2.537 -1.040 -0.263
H 2.706 0.688 0.051
H 2.749 0.086 -1.609
H -0.617 1.700 -1.402
H 0.966 1.757 -2.175
H 0.789 2.301 -0.508
H -0.864 -0.800 -1.897
H 0.670 -0.673 -2.768
H 0.464 -1.897 -1.515

Saddle point (Å), 53.0 kcal/mol above the start
C -1.594 1.551 1.357
C -2.045 -0.364 0.735
O -3.193 -0.404 0.588
Si -0.200 -0.217 0.975
C 0.258 -2.035 1.316
N 1.250 -2.268 2.092
C 0.460 0.167 -0.762
C 1.991 0.137 -0.634
C 0.036 1.526 -1.315
C 0.022 -0.927 -1.742
H -2.351 1.941 0.681
H -0.723 2.206 1.364
H -1.993 1.470 2.367
H 0.549 0.416 2.085
H -0.301 -2.857 0.846
H 1.432 -3.268 2.179
H 2.350 -0.809 -0.228
H 2.354 0.937 0.011
H 2.436 0.271 -1.623
H -1.045 1.597 -1.443
H 0.497 1.671 -2.296
H 0.356 2.347 -0.675
H -1.060 -0.940 -1.881
H 0.479 -0.744 -2.717
H 0.334 -1.919 -1.413

Product (Å), -4.9 kcal/mol from the start
C -1.591 0.946 1.295
C -3.377 -2.208 -0.187
O -4.504 -2.245 -0.187
Si 0.151 0.294 1.110
C 0.159 -1.542 1.551
N 1.171 -2.045 2.158
C 0.782 0.496 -0.657
C 2.265 0.120 -0.706
C 0.614 1.952 -1.100
C -0.001 -0.414 -1.607
H -2.268 0.469 0.585
H -1.628 2.021 1.123
H -1.969 0.755 2.299
H 1.066 0.987 2.040
H -0.694 -2.171 1.264
H 1.045 -3.047 2.311
H 2.435 -0.902 -0.364
H 2.863 0.782 -0.078
H 2.636 0.201 -1.731
H -0.436 2.243 -1.141
H 1.036 2.086 -2.101
H 1.133 2.641 -0.430
H -1.071 -0.196 -1.592
H 0.351 -0.272 -2.634
H 0.130 -1.468 -1.356

Bond lengths, start to saddle to product (Å; atoms in order): C1–C2 1.51, 2.06, 3.92; C2–Si4 1.92, 1.87, 4.51; C1–Si4 3.01, 2.28, 1.87